Calculated reaction path (electronic energies, gas phase; ±0.6 kcal/mol)

NCCSC(=O)CCN → NCCS.O=C1CCN1

Reactant (Å):
C -1.7 1.5 -0.3
C -1.2 0.2 -0.6
O -1.8 -0.9 -0.4
S 0.4 0.2 -1.5
C 0.7 -1.6 -1.5
C -0.8 2.2 0.8
N -0.6 1.3 1.9
C 1.2 -2.1 -0.2
N 2.5 -1.6 0.3
H -2.7 1.4 0.1
H -1.7 2.2 -1.2
H -0.2 -2.1 -1.8
H 1.5 -1.7 -2.3
H -1.3 3.1 1.1
H 0.2 2.4 0.4
H -1.5 1.0 2.3
H -0.1 1.7 2.6
H 1.3 -3.2 -0.3
H 0.5 -1.9 0.6
H 2.4 -0.6 0.5
H 3.2 -1.7 -0.4

Transition state (Å), 51.1 kcal/mol above it:
C -2.1 1.7 -0.8
C -1.8 0.3 -0.3
O -2.2 -0.8 -0.5
S 0.9 0.4 -0.6
C 1.0 -1.4 -0.6
C -1.6 2.2 0.5
N -1.3 0.8 1.0
C 2.0 -1.9 0.4
N 3.4 -1.4 0.3
H -3.1 1.8 -1.0
H -1.5 2.0 -1.7
H 0.0 -1.8 -0.4
H 1.3 -1.7 -1.6
H -2.4 2.7 1.1
H -0.7 2.8 0.5
H -1.8 0.5 1.9
H -0.3 0.6 0.9
H 2.0 -3.0 0.4
H 1.7 -1.6 1.4
H 3.4 -0.4 0.2
H 3.7 -1.8 -0.6

Product (Å), at 14.7 kcal/mol:
C -2.3 1.3 -0.4
C -1.9 0.2 0.6
O -1.7 -1.0 0.5
S 1.4 0.8 -0.6
C 1.2 -1.0 -1.1
C -2.0 2.3 0.9
N -1.7 1.0 1.6
C 1.8 -2.0 -0.2
N 3.3 -1.9 -0.1
H -3.3 1.3 -0.7
H -1.6 1.5 -1.2
H 0.1 -1.1 -1.2
H 1.6 -1.0 -2.2
H -2.9 2.8 1.2
H -1.2 2.9 0.8
H -1.4 0.9 2.6
H 0.8 0.7 0.5
H 1.6 -3.0 -0.6
H 1.4 -1.9 0.8
H 3.5 -0.9 0.1
H 3.7 -2.0 -1.0

Changing bonds at start, saddle and product (Å; atoms numbered as listed): C2–S4 1.78, 2.73, 3.58; N7–H17 1.01, 1.10, 2.78; C2–N7 2.82, 1.56, 1.37; S4–H17 4.37, 1.93, 1.34